Calculated start, saddle point and product (electronic energies, gas phase; ±5 kJ/mol)

FC1NC1=S → N=C1SC1F ([1,3] shift of a group)

Reactant (Å):
F 1.402 0.677 -0.738
C 0.529 -0.295 -0.380
N -0.076 -0.206 0.927
C -0.852 0.140 -0.126
S -2.245 0.782 -0.585
H 0.859 -1.266 -0.719
H 0.193 0.361 1.719

Transition state (Å), 118 kJ/mol above it:
F 1.156 0.711 -1.502
C 0.649 -0.139 -0.684
N -0.202 -0.466 1.240
C -0.510 0.135 0.087
S -1.777 1.053 -0.467
H 1.200 -1.068 -0.592
H -0.706 -0.033 2.017

Product (Å), at -45 kJ/mol:
F 1.203 0.861 -1.299
C 0.311 -0.068 -0.896
N 0.121 -0.145 1.656
C -0.202 0.007 0.454
S -1.438 0.474 -0.707
H 0.460 -1.013 -1.398
H -0.644 0.078 2.289

Bond lengths, start to saddle to product (Å; atoms in order): C2–N3 1.44, 2.13, 2.56; C2–S5 2.98, 2.71, 1.84